[R]C=N with 1,3-butadiene ([4+2] cycloaddition): computed barriers for 5 substituents R (gas phase, electronic energies; relative to separate molecules; lowest routes found; ±0.6 kcal/mol)

R = ethyl: C=CC=C.CCC=N → CCC1CC=CCN1

R,barrier / kcal/mol,reaction energy / kcal/mol
ethyl,26,-31
H,21,-34
isopropyl,27,-31
hydroxymethyl,23,-32
silyl,20,-34